Lowest calculated barriers found (electronic energies, gas phase; products apart; ±0.7 kcal/mol)

**CSCC(=O)C#CC(C)O**
  C=C(O)C#CC(C)O.C=S   barrier 46.2 kcal/mol   ΔE = 34.7 kcal/mol
  C=CC#CC(=O)CSC.O   barrier 71.2 kcal/mol   ΔE = 10.7 kcal/mol  (loss of water)
  C#CC(=O)CSC.CC=O   barrier 76.8 kcal/mol   ΔE = 16.1 kcal/mol  (loss of acetaldehyde)
  CSCC(=O)/C=C1/OC1C   barrier 78.1 kcal/mol   ΔE = -3.5 kcal/mol
  C.CSCC(=O)C#CC=O   barrier 94.5 kcal/mol   ΔE = 15.1 kcal/mol  (loss of methane)